Loss of hydrogen cyanide: 12 computed examples (gas phase, no zero-point energy; products apart; closed-shell steps only)

reaction energy, barrier in kcal/mol
C=NC1(CC)C=CCN1C>>C#N.CCC1=CCCN1C  -1 ± 1  41 ± 1
CC/N=C(/Br)C([SiH3])(Cl)C=N>>C#N.CCN/C(Br)=C(/[SiH3])Cl  4 ± 1  46 ± 1
N#CC1SCC=C1CCl>>C#N.ClCc1ccsc1  6 ± 1  59 ± 1
CCOC(OC)OC#N>>C#N.CCOC(=O)OC  -24 ± 1  72 ± 1
N#COCC=N>>C#N.N=CC=O  1 ± 1  78 ± 2
CC#CC(CC#N)CC=O>>C#N.C=C(C#CC)CC=O  29 ± 1  89 ± 2
C=NC(=N)[C@@](C)(F)[C@H](Cl)CO>>C#N.C[C@@](F)(C=N)[C@H](Cl)CO  9 ± 1  94 ± 1
C#CCCC(C#N)CC=O>>C#CC/C=C/CC=O.C#N  30 ± 1  99 ± 1
N=CC(N)=C1CC1>>C#N.NC=C1CC1  17 ± 1  102 ± 2
C#CCCC(C#N)CC=O>>C#CCC/C=C/C=O.C#N  26 ± 1  102 ± 1
N#COCC=N>>C#N.COC#N  7 ± 1  105 ± 1
CC(F)CC=N>>C#N.CC(C)F  8 ± 1  108 ± 2